Calculated reactions, lowest barriers found (electronic energies, gas phase; relative to separate molecules; products apart, ions in contact; machine-learned potential)

Reactions of C#CB(CC)NC(C)Cl
- C#CB(CC)/[NH+]=C/C.[Cl-]: ΔE 106 ± 3 kJ/mol   Ea = 161 ± 3 kJ/mol  (dissociation)
- C#CB(CC)NC=C.Cl: ΔE 83 ± 3 kJ/mol   Ea = 173 ± 3 kJ/mol  (loss of hydrogen chloride)
- C/C=[NH+]/[B-](=C=CCl)CC: ΔE 152 ± 3 kJ/mol   Ea = 204 ± 3 kJ/mol  ([1,5] shift of a group)
- C#CBNC(C)Cl.C=C: ΔE 147 ± 3 kJ/mol   Ea = 256 ± 3 kJ/mol  (loss of ethylene)
- C=C1B(CC)N1C(C)Cl: ΔE 118 ± 3 kJ/mol   Ea = 348 ± 3 kJ/mol
- CC(Cl)NB1C=CCC1: ΔE -97 ± 3 kJ/mol   Ea = 359 ± 9 kJ/mol

Reactions of CCC/C(N)=C\C(N)=O
- CCC/C(N)=C\C(=N)O: ΔE 56 ± 3 kJ/mol   Ea = 184 ± 3 kJ/mol  ([1,3] hydrogen shift)
- CCCC(=N)CC(N)=O: ΔE -3 ± 3 kJ/mol   Ea = 241 ± 3 kJ/mol  ([1,3] hydrogen shift)
- C=C.C=C(N)CC(N)=O: ΔE 122 ± 3 kJ/mol   Ea = 263 ± 3 kJ/mol  (loss of ethylene)
- CCCC(=N)CC(=N)O: ΔE 48 ± 3 kJ/mol   Ea = 264 ± 3 kJ/mol
- CCCC(N)=C=C(N)O: ΔE 181 ± 3 kJ/mol   Ea = 285 ± 3 kJ/mol  ([1,3] hydrogen shift)
- C=C(N)/C=C(/N)OCC: ΔE 150 ± 3 kJ/mol   Ea = 353 ± 3 kJ/mol  ([1,5] shift of a group)
- C=CC.N/C=C/C(N)=O: ΔE 110 ± 3 kJ/mol   Ea = 364 ± 9 kJ/mol  (loss of propene)

Reactions of O=C=C(Cl)C12CN1C2
- C=NC(=C)C(Cl)=C=O: ΔE -117 ± 2 kJ/mol   Ea = 164 ± 2 kJ/mol
- O=C/C(Cl)=C1\C=NC1: ΔE -112 ± 2 kJ/mol   Ea = 191 ± 3 kJ/mol
- O=C1CN2CC2=C1Cl: ΔE -44 ± 3 kJ/mol   Ea = 205 ± 2 kJ/mol  ([1,3] shift of a group)
- CC1(C(Cl)=C=O)C=N1: ΔE -38 ± 2 kJ/mol   Ea = 315 ± 9 kJ/mol

Reactions of C1=CPOC1.O=C=NC(=O)S
- O=C/N=C(/S)OP1C=CCO1: ΔE -66 ± 3 kJ/mol   Ea = 102 ± 3 kJ/mol  (addition)
- O=C1N=C(S)O[C@@H]2POC[C@H]12: ΔE -41 ± 3 kJ/mol   Ea = 117 ± 3 kJ/mol  ([4+2] cycloaddition)
- O=C1N=C(S)O[C@@H]2COP[C@H]12: ΔE -54 ± 3 kJ/mol   Ea = 132 ± 3 kJ/mol  ([4+2] cycloaddition)
- O=CN(C(=O)S)P1C=CCO1: ΔE -117 ± 3 kJ/mol   Ea = 138 ± 3 kJ/mol  (addition)
- O=C(S)NC(=O)C1C=POC1: ΔE -88 ± 3 kJ/mol   Ea = 154 ± 3 kJ/mol  (addition)
- O=C=NP1C=CCO1.O=CS: ΔE -70 ± 3 kJ/mol   Ea = 197 ± 4 kJ/mol